Lowest calculated barriers found (gas phase, electronic energies; products apart; closed-shell steps only)

Reactions of CC(C=N)C(=S)C(=N)O
→ CC(C=N)C(=S)C(N)=O: energy change -13.8 ± 0.6 kcal/mol, barrier 34.7 ± 0.6 kcal/mol
→ C[C@H]1C(=S)C(=N)O[C@H]1N: energy change -10.6 ± 0.7 kcal/mol, barrier 36.5 ± 0.6 kcal/mol
→ C[C@H](C=N)[C@]1(S)NC1=O: energy change 23.2 ± 0.6 kcal/mol, barrier 43.8 ± 0.6 kcal/mol
→ CC(C=N)C1=C(O)NS1: energy change 20.1 ± 0.7 kcal/mol, barrier 49.5 ± 2.1 kcal/mol
→ C[C@H]1C=N[C@](N)(O)C1=S: energy change -6.7 ± 0.7 kcal/mol, barrier 52.2 ± 0.7 kcal/mol
→ CC([C]S)C=N.N=C=O: energy change 52.3 ± 0.6 kcal/mol, barrier 54.8 ± 0.6 kcal/mol
→ CC1=C(C(=N)O)SNC1: energy change -4.1 ± 0.7 kcal/mol, barrier 65.7 ± 0.6 kcal/mol
→ CC(C=N)C(=S)C#N.O: energy change 12.5 ± 0.6 kcal/mol, barrier 66.4 ± 0.6 kcal/mol
→ C[C@H]1C2=C(O)N[C@H]1NS2: energy change 38.9 ± 0.7 kcal/mol, barrier 80.0 ± 0.8 kcal/mol

---

Reactions of O[C@H]1CCCN2[C@@H](O)[C@]12Cl
→ Cl.O=CC1=NCCCC1O: energy change -8.7 ± 0.7 kcal/mol, barrier 31.4 ± 0.7 kcal/mol
→ OC1=C(Cl)C(O)NCCC1: energy change -13.2 ± 0.7 kcal/mol, barrier 72.3 ± 2.1 kcal/mol
→ O.O[C@@H]1N2CCC=C[C@@]12Cl: energy change 10.5 ± 0.7 kcal/mol, barrier 74.8 ± 0.7 kcal/mol

---

Reactions of CC=C=COC(C)C
→ C/C=C/C=O.C=CC: energy change -6.5 ± 0.3 kcal/mol, barrier 46.9 ± 0.4 kcal/mol
→ C#CCC.CC(C)=O: energy change 1.9 ± 0.3 kcal/mol, barrier 50.1 ± 0.3 kcal/mol
→ C=CC.CC=C=CO: energy change 19.7 ± 0.3 kcal/mol, barrier 69.0 ± 0.3 kcal/mol
→ C#CC=C.CC(C)O: energy change 17.6 ± 0.3 kcal/mol, barrier 72.2 ± 0.3 kcal/mol
→ C#CC(C)OC(C)C: energy change 3.7 ± 0.3 kcal/mol, barrier 73.3 ± 0.3 kcal/mol
→ CC(C)OC=C1CC1: energy change 6.3 ± 0.3 kcal/mol, barrier 81.1 ± 2.0 kcal/mol

---

Reactions of CNC(Cl)=C1CC(=S)C1
→ CN=C=C1CC(=S)C1.Cl: energy change 23.7 ± 0.6 kcal/mol, barrier 37.9 ± 0.6 kcal/mol
→ CN[C@@]1(Cl)[C@H]2C(=S)C[C@H]21: energy change 9.2 ± 0.6 kcal/mol, barrier 54.9 ± 0.6 kcal/mol
→ C/N=C(\Cl)C1CC(=S)C1: energy change -12.2 ± 0.6 kcal/mol, barrier 59.5 ± 0.6 kcal/mol

---

Reactions of CB1C(C)=CC=CP1C
→ CB1P=CC=CC1(C)C: energy change 19.3 ± 0.6 kcal/mol, barrier 37.4 ± 0.6 kcal/mol
→ CB1[C@H]2C[C@H]2C=CP1C: energy change 17.5 ± 0.6 kcal/mol, barrier 74.4 ± 2.1 kcal/mol

---

Reactions of C[C@H](CO)C[C@H](C)Cl
→ C=CCC(C)CO.Cl: energy change 23.1 ± 0.6 kcal/mol, barrier 58.7 ± 0.6 kcal/mol
→ C=C(C)CC(C)Cl.O: energy change 10.7 ± 0.6 kcal/mol, barrier 73.9 ± 0.6 kcal/mol
→ C[C@H](CO)[C@H](C)CCl: energy change 4.2 ± 0.6 kcal/mol, barrier 75.0 ± 0.6 kcal/mol
→ CC(CO)CCCCl: energy change 3.9 ± 0.6 kcal/mol, barrier 76.3 ± 0.6 kcal/mol
→ C/C=C/C(C)Cl.CO: energy change 26.3 ± 0.6 kcal/mol, barrier 88.8 ± 2.1 kcal/mol
→ C=O.CCCC(C)Cl: energy change 19.9 ± 0.6 kcal/mol, barrier 96.8 ± 0.6 kcal/mol
→ C[C@H](O)CC[C@H](C)Cl: energy change -1.8 ± 0.6 kcal/mol, barrier 107.2 ± 0.6 kcal/mol
→ CC[C@H](O)C[C@H](C)Cl: energy change -2.1 ± 0.6 kcal/mol, barrier 110.3 ± 0.6 kcal/mol

---

Reactions of NCCC/C(Cl)=C(/O)Cl
→ Cl.NCCCC(Cl)=C=O: energy change 16.8 ± 0.6 kcal/mol, barrier 53.4 ± 0.6 kcal/mol
→ NCCCC(Cl)C(=O)Cl: energy change -14.5 ± 0.6 kcal/mol, barrier 66.2 ± 0.6 kcal/mol
→ C=CC/C(Cl)=C(/O)Cl.N: energy change 14.8 ± 0.6 kcal/mol, barrier 70.7 ± 0.6 kcal/mol

---

Reactions of CC1(C)OCN=C1N
→ CC1(C)OCNC1=N: energy change 5.4 ± 0.6 kcal/mol, barrier 56.3 ± 0.6 kcal/mol
→ C=NC(C)(N)C(C)=O: energy change 14.0 ± 0.6 kcal/mol, barrier 68.9 ± 0.6 kcal/mol
→ C=C(C)/C(N)=N\CO: energy change 17.7 ± 0.6 kcal/mol, barrier 69.2 ± 0.6 kcal/mol
→ C.Cc1ocnc1N: energy change 9.5 ± 0.6 kcal/mol, barrier 72.7 ± 0.6 kcal/mol
→ CC(C)OCN=C=N: energy change 22.4 ± 0.6 kcal/mol, barrier 97.2 ± 0.6 kcal/mol